Hydrogen transfer between molecules, calculated barrier and reaction energy (gas phase, no zero-point energy; relative to separate molecules; products in contact; machine-learned potential)

barrier, reaction energy in kJ/mol
C=CC=C=S.CCC(O)NP → C/C=C/C#[S+].CCC(O)N[PH-]: 134 ± 9, 106 ± 9
CC(C)(S)OS.CSPSC → CC(C)(S)O[S-].CSP[SH+]C: 164 ± 3, 114 ± 3
C/C=C(\O)N=O.CSC1CNO1 → C/C=C(\O)[N-]O.C/[S+]=C1/CNO1: 156 ± 9, 120 ± 9
C=CC=C=S.CCC(O)NP → C=C/C=C/[S-].CCC(O)[NH+]=P: 69 ± 9, 49 ± 9